Computed reactions, easiest found (gas phase, electronic energies; products apart; closed-shell steps only)

Reactions of COC(CP(C)C)(OC)C(F)(F)F

| product | reaction energy (kcal/mol) | barrier (kcal/mol) |
|---|---|---|
| CO.CO/C(=C\P(C)C)C(F)(F)F | 20.2 ± 0.9 | 67.3 ± 0.9 |
| CO.CO/C(=C/P(C)C)C(F)(F)F | 20.4 ± 0.9 | 73.8 ± 0.9 |
| COC.CP(C)CC(=O)C(F)(F)F | 11.0 ± 0.9 | 74.1 ± 0.9 |
| COC(=CP(C)C)OC.FC(F)F | 18.7 ± 0.9 | 74.9 ± 0.9 |
| C=C(OC)C(F)(F)F.COP(C)C | 13.0 ± 0.9 | 77.0 ± 0.9 |
| COC1(OC)CP(C)CC1(F)F.F | -0.1 ± 0.9 | 110.5 ± 0.9 |


Reactions of C=COCC1=CC1

| product | reaction energy (kcal/mol) | barrier (kcal/mol) |
|---|---|---|
| C=C1CC1CC=O | -31.9 ± 0.3 | 29.3 ± 0.3 |
| C=C=CCCC=O | -37.8 ± 0.3 | 57.6 ± 0.4 |


Reactions of COCC1=CNOC1

| product | reaction energy (kcal/mol) | barrier (kcal/mol) |
|---|---|---|
| COCC(C=N)C=O | -37.8 ± 0.6 | 37.1 ± 2.1 |
| COCC1(C=N)CO1 | -19.7 ± 0.6 | 42.5 ± 2.1 |
| COCC1[C]NOC1 | 17.8 ± 0.6 | 56.6 ± 0.6 |
| C=C1C=NOC1.CO | -2.4 ± 0.6 | 71.0 ± 0.6 |